Calculated relative energies of isomers, eV (electronic energies, gas phase; best shapes found)

CC(=O)C(/C=N\O)=C(/C)N < C/C(N)=C1\C=NOOC1C < C/C=C(\C=N/OO)C(C)=N
0.00, 2.66 ± 0.03, 3.45 ± 0.03

CC(=O)NC(=S)CCCO < CC(=O)/N=C(/S)CCCO < CC(=O)N/C(S)=C/CCO
0.00, 0.48 ± 0.03, 0.49 ± 0.03

C=CC(=C)C(N)OC=O < C=C=C1C[C@@H](O)O[C@@H]1N < C=C=C(C=N)CC(O)O ≈ CC#CCC(O)OC=N < C=C=C(CC=O)C(N)O
0.00, 0.67 ± 0.03, 0.78 ± 0.03, 0.78 ± 0.03, 0.99 ± 0.03

OC1CCCS1 < SC1CCCO1 < CCCOC=S < C1CCSOC1 < OCC/C=C/S < O[C@@H]1CC[C@H]1S ≈ OCCCC=S
0.00, 0.46 ± 0.02, 0.59 ± 0.02, 0.76 ± 0.02, 0.91 ± 0.02, 0.93 ± 0.02, 0.93 ± 0.02

C1[SiH2]N[C@@H]2S[C@H]12 < SC1=CN[SiH2]C1 < SC1=C[SiH2]NC1 < S=C1CN[SiH2]C1 < [S-]C1C[NH+]=[SiH]C1
0.00, 0.04 ± 0.02, 0.11 ± 0.02, 0.15 ± 0.02, 2.00 ± 0.09

C[Si@@H](N)S[C@](C)(CCl)OP < C[Si@@H](N)C[C@](Cl)(CS)OP < C[Si@@H](N)C[C@@](S)(CCl)OP
0.00, 0.59 ± 0.03, 0.70 ± 0.03